Calculated reactions, lowest barriers found (electronic energies, gas phase; relative to separate molecules; products apart, ions in contact; closed-shell steps only; machine-learned potential)

{
  "reactant": "CCC1=C(ONF)C(=O)C1",
  "reactions_kcal_mol": [
    {
      "product": "C=C(CC)C(=C=O)ONF",
      "barrier": 33,
      "reaction_energy": 10,
      "error": 1,
      "type": "ring opening"
    },
    {
      "product": "CCC1=C=C([O-])C1.O=[NH+]F",
      "barrier": 65,
      "reaction_energy": 64,
      "error": 2,
      "type": "dissociation"
    },
    {
      "product": "CCC1=C(N=O)C(=O)C1.F",
      "barrier": 68,
      "reaction_energy": -24,
      "error": 2,
      "type": "loss of hydrogen fluoride"
    },
    {
      "product": "CCC([C]ONF)C=C=O",
      "barrier": 92,
      "reaction_energy": 53,
      "error": 1
    }
  ]
}


{
  "reactant": "C=C1COCC(=O)C1C",
  "reactions_kcal_mol": [
    {
      "product": "C=C(C)C(C)C(=O)C=O",
      "barrier": 63,
      "reaction_energy": 2,
      "error": 1
    },
    {
      "product": "C=C1CO[C@@H](C=O)[C@@H]1C",
      "barrier": 70,
      "reaction_energy": 6,
      "error": 1
    },
    {
      "product": "C[C@@H]1[C@@]23COC[C@@]12OC3",
      "barrier": 83,
      "reaction_energy": 47,
      "error": 1
    },
    {
      "product": "C#CCOC/C(O)=C/C",
      "barrier": 85,
      "reaction_energy": 43,
      "error": 1
    }
  ]
}


{
  "reactant": "C[Si](C)(Cl)CCO.[SiH4]",
  "reactions_kcal_mol": [
    {
      "product": "C[Si](C)(Cl)CCO[SiH3].[H][H]",
      "barrier": 38,
      "reaction_energy": -17,
      "error": 1
    },
    {
      "product": "C[SiH](C)CCO.[SiH3]Cl",
      "barrier": 49,
      "reaction_energy": 7,
      "error": 1
    }
  ]
}


{
  "reactant": "CC#CC[Si](C)(C)Cl.CC(=O)O",
  "reactions_kcal_mol": [
    {
      "product": "CC(=O)O/C(C)=C/C[Si](C)(C)Cl",
      "barrier": 35,
      "reaction_energy": -24,
      "error": 1,
      "type": "addition"
    },
    {
      "product": "C=C=C(C[Si](C)(C)Cl)C(C)(O)O",
      "barrier": 43,
      "reaction_energy": 6,
      "error": 1,
      "type": "addition"
    }
  ]
}


{
  "reactant": "C[Si](C)(Cl)CO.FB(F)F",
  "reactions_kcal_mol": [
    {
      "product": "C[Si](C)(F)CO.FB(F)Cl",
      "barrier": 27,
      "reaction_energy": 7,
      "error": 1
    },
    {
      "product": "C[Si](C)(Cl)C(O)B(F)F.F",
      "barrier": 56,
      "reaction_energy": 30,
      "error": 1
    },
    {
      "product": "C[Si](Cl)(CO)CB(F)F.F",
      "barrier": 57,
      "reaction_energy": 28,
      "error": 1
    }
  ]
}


{
  "reactant": "C#N.CC(=O)CC[Si](C)(C)Cl",
  "reactions_kcal_mol": [
    {
      "product": "C/C=N\\[C@@]1(C)CC[Si@@](C)(Cl)O1",
      "barrier": 47,
      "reaction_energy": -32,
      "error": 1
    },
    {
      "product": "CC(=O)CC[Si](C)(C)/N=C\\Cl",
      "barrier": 48,
      "reaction_energy": 8,
      "error": 1
    },
    {
      "product": "C=N[C@@]1(C)CC[Si@@](C)(CCl)O1",
      "barrier": 57,
      "reaction_energy": 3,
      "error": 1
    },
    {
      "product": "C=NOC(=C)CC[Si](C)(C)Cl",
      "barrier": 66,
      "reaction_energy": 40,
      "error": 1,
      "type": "addition"
    },
    {
      "product": "C[C@@]1(C=N)CC[Si@](C)(Cl)CO1",
      "barrier": 82,
      "reaction_energy": 5,
      "error": 1
    }
  ]
}


{
  "reactant": "C=CC[Si](C)(C)Cl.Cl",
  "reactions_kcal_mol": [
    {
      "product": "CC(Cl)C[Si](C)(C)Cl",
      "barrier": 32,
      "reaction_energy": -20,
      "error": 1,
      "type": "addition"
    },
    {
      "product": "C=CC.C[Si](C)(Cl)Cl",
      "barrier": 39,
      "reaction_energy": -25,
      "error": 1
    },
    {
      "product": "C[Si](C)(Cl)CCCCl",
      "barrier": 41,
      "reaction_energy": -18,
      "error": 1,
      "type": "addition"
    },
    {
      "product": "C.C=CC[Si](C)(Cl)Cl",
      "barrier": 44,
      "reaction_energy": -26,
      "error": 1
    }
  ]
}


{
  "reactant": "CC1=CCC(CN(N)O)=C1C",
  "reactions_kcal_mol": [
    {
      "product": "CC1=C(C)C(CN(N)O)C=C1",
      "barrier": 36,
      "reaction_energy": 7,
      "error": 1,
      "type": "[1,5] hydrogen shift"
    },
    {
      "product": "CC1=CCC(CN=N)=C1C.O",
      "barrier": 37,
      "reaction_energy": -18,
      "error": 1,
      "type": "loss of water"
    },
    {
      "product": "CC1=CCC(CN=O)=C1C.N",
      "barrier": 44,
      "reaction_energy": 4,
      "error": 1,
      "type": "loss of ammonia"
    }
  ]
}


{
  "reactant": "CNC.C[Si](C)(Cl)CCC(=O)O",
  "reactions_kcal_mol": [
    {
      "product": "CN(C)C(=O)CC[Si](C)(C)Cl.O",
      "barrier": 36,
      "reaction_energy": -6,
      "error": 1
    },
    {
      "product": "CC[Si](C)(Cl)CCC(=O)O.CN",
      "barrier": 99,
      "reaction_energy": -4,
      "error": 1
    },
    {
      "product": "CC.CN[Si](C)(Cl)CCC(=O)O",
      "barrier": 103,
      "reaction_energy": -20,
      "error": 2
    }
  ]
}


{
  "reactant": "CCC(C)C(=C=S)OC#N",
  "reactions_kcal_mol": [
    {
      "product": "CCC(C)C#CSN=C=O",
      "barrier": 21,
      "reaction_energy": -11,
      "error": 1,
      "type": "[3,3] sigmatropic shift"
    },
    {
      "product": "CCC(C)=C=C=S.N=C=O",
      "barrier": 37,
      "reaction_energy": -14,
      "error": 2,
      "type": "loss of isocyanic acid"
    },
    {
      "product": "CC1CCC(S)=C1OC#N",
      "barrier": 53,
      "reaction_energy": -27,
      "error": 1
    }
  ]
}


{
  "reactant": "C[Si](C)(Cl)CS.Oc1ccccc1",
  "reactions_kcal_mol": [
    {
      "product": "C[Si](C)(Cl)CSC1(O)C=CCC=C1",
      "barrier": 44,
      "reaction_energy": 14,
      "error": 1,
      "type": "addition"
    },
    {
      "product": "C[Si](C)(Cl)CSC1C=CC=C(O)C1",
      "barrier": 51,
      "reaction_energy": 8,
      "error": 2,
      "type": "addition"
    },
    {
      "product": "C[Si](C)(Cl)[C@@H](S)[C@@]1(O)C=CC=CC1",
      "barrier": 79,
      "reaction_energy": 13,
      "error": 2,
      "type": "addition"
    }
  ]
}


{
  "reactant": "C[Si](C)(Cl)CC1CCC1.FB(F)F",
  "reactions_kcal_mol": [
    {
      "product": "C[Si](C)(F)Cl.FB(F)CC1CCC1",
      "barrier": 47,
      "reaction_energy": -5,
      "error": 1
    },
    {
      "product": "C[Si](C)(Cl)CC(CF)CCB(F)F",
      "barrier": 74,
      "reaction_energy": 14,
      "error": 1
    }
  ]
}